Easiest reactions found, calculated (electronic energies, gas phase)

From C=C(CCCl)[C@H]1SC[C@H]1O
- OC1C=C(CCCl)CSC1: ΔE = -76 ± 3 kJ/mol, barrier 202 ± 9 kJ/mol
- C/C(=C\C(O)C=S)CCCl: ΔE = 3 ± 3 kJ/mol, barrier 278 ± 9 kJ/mol
- ClCC[C@H]1CO[C@@H]2CS[C@H]12: ΔE = -40 ± 3 kJ/mol, barrier 311 ± 3 kJ/mol